Computed reactions and their energies (electronic energies, gas phase; reactants and products apart; closed-shell steps only)

CC1=C([OH:1])C(=C=[NH:2])C[SiH2]1 → CC1=C([O-:1])C(=C=[NH2+:2])C[SiH2]1 ([1,5] hydrogen shift): broken O1-H3; formed N2-H3; ΔE 39.3 ± 2.1 kcal/mol

C[C:1]1=C([OH:2])C(=C=N)C[SiH2]1 → C[CH:1]1[SiH2]CC(=C=N)C1=[O:2] ([1,3] hydrogen shift): broken O2-H3; formed C1-H3; ΔE -6.6 ± 0.6 kcal/mol

C[C:1]1=C(O)C(=C=[NH:2])C[SiH2]1 → C[CH:1]1[SiH2]CC(C#[N:2])=C1O ([1,5] hydrogen shift): broken N2-H3; formed C1-H3; ΔE -24.6 ± 0.6 kcal/mol

CC1=[C:1]([OH:2])[C:3](=C=N)C[SiH2]1 → CC([SiH2]C[CH:3]=C=N)=[C:1]=[O:2] (rearrangement): broken C1-C3, O2-H4; formed C3-H4; ΔE 10.2 ± 0.6 kcal/mol

N=[C:2]=C1C[SiH2]C([CH3:1])=C1O → N=[CH:2]C1=C(O)C(=[CH2:1])[SiH2]C1 ([1,5] hydrogen shift): broken C1-H3; formed C2-H3; ΔE -14.7 ± 0.7 kcal/mol

O=N[C@:3]12CO[C@H:4]([C@H:2](N=[O:1])O1)[O:5]2 → O=N[C:3]1(CO[CH:4]=[O:5])O[CH:2]=N[O:1]1 (rearrangement): broken C2-C4, C3-O5; formed O1-C3; ΔE -37.6 ± 0.8 kcal/mol

O=N[C@@]12CO[C@@H](O1)[C@H:2](N=[O:1])O2 → O=N[C@@]12CO[C@@H](O1)/[C:2](=N\[OH:1])O2 ([1,3] hydrogen shift): broken C2-H3; formed O1-H3; ΔE -15.6 ± 0.8 kcal/mol

CC(Cl)/[CH:1]=[CH:2]/O.O[C@]1(Br)C[C@H]1[OH:3] → C[C@@H](Cl)[CH2:1][C@H:2](O)[O:3][C@@H]1C[C@]1(O)Br (addition): broken O3-H4; formed C1-H4, C2-O3; ΔE -21.0 ± 0.8 kcal/mol

CC(C)(SN)[CH:1](Cl)N(CF)[NH2:2] → CC(C)(SN)[C-:1](Cl)N(CF)[NH3+:2] ([1,3] hydrogen shift): broken C1-H3; formed N2-H3; ΔE 63.7 ± 0.8 kcal/mol

CCC1=[CH:1][CH2:2][O:3][C:4]1=O → CCC([CH2:1][CH:2]=[O:3])=[C:4]=O (rearrangement): broken C2-H5, O3-C4; formed C1-H5; ΔE 28.7 ± 0.3 kcal/mol

CC[C:1]1=C[CH2:2][O:3]C1=[O:4] → CC[C:1]1(C=[CH2:2])C(=[O:3])[O:4]1 ([3,3] sigmatropic shift): broken C2-O3; formed C1-O4; ΔE 36.6 ± 0.3 kcal/mol

CCC1=C[CH2:1][O:2][C:3]1=O → CCC(/C=[CH:1]\[OH:2])=[C:3]=O (rearrangement): broken C1-H4, O2-C3; formed O2-H4; ΔE 34.0 ± 0.3 kcal/mol

CCC1=C[CH2:1]OC1=[O:2] → CCc1c[cH:1]oc1[OH:2] ([1,5] hydrogen shift): broken C1-H3; formed O2-H3; ΔE 16.0 ± 0.3 kcal/mol

CCC1=C[CH2:1][CH:2]1N → CC/C(C=[CH2:1])=[CH:2]\N (ring opening): broken C1-C2; ΔE -13.2 ± 0.5 kcal/mol

CCC1=C[CH2:1][CH:2]1N → CC/C(C=[CH2:1])=[CH:2]/N (ring opening): broken C1-C2; ΔE -11.7 ± 0.5 kcal/mol

CCC1=C[CH2:1]C1[NH2:2] → CCC1=C[CH-:1]C1[NH3+:2] ([1,3] hydrogen shift): broken C1-H3; formed N2-H3; ΔE 69.4 ± 0.5 kcal/mol

CC[C:1]1=[CH:2]CC1[NH2:3] → CC[C@@:1]12[C@@H](C[CH2:2]1)[NH:3]2 (rearrangement): broken N3-H4; formed C1-N3, C2-H4; ΔE 10.8 ± 0.5 kcal/mol

CCC1=C[CH2:1][CH:2]1[NH2:3] → CC/C(=C/[CH3:1])[CH:2]=[NH:3] (rearrangement): broken C1-C2, N3-H4; formed C1-H4; ΔE -14.0 ± 0.5 kcal/mol

C[C:2]12OCC1[O+:3]2[BH-:1]1COCC1F → C[C@H:2]1OC[C@@H]1[O:3][B:1]1COC[C@H]1F (rearrangement): broken B1-H4, C2-O3; formed H4-C2; ΔE -56.9 ± 0.8 kcal/mol

C[BH-:2]1CC(=O)C[N+]1=[CH2:1] → C[B:2]1CC(=O)CN1[CH3:1] ([1,3] hydrogen shift): broken B2-H3; formed C1-H3; ΔE -34.2 ± 0.6 kcal/mol

O=C1C[N+](=[CH2:1])[BH-:2]([CH3:3])C1 → O=C1CN([CH2:1][CH3:3])[BH:2]C1 ([1,3] shift of a group): broken B2-C3; formed C1-C3; ΔE -25.3 ± 0.6 kcal/mol

C=[N+]1[BH-](C)CC(=[O:2])[CH2:1]1 → C=[N+]1[BH-](C)CC([OH:2])=[CH:1]1 ([1,3] hydrogen shift): broken C1-H3; formed O2-H3; ΔE 3.1 ± 0.6 kcal/mol

C[BH-:5]1CC(=[O:4])[CH2:3][N+:2]1=[CH2:1] → C[BH:5]CC(=[CH2:3])[OH:4].[CH:1]#[N:2] (loss of hydrogen cyanide): broken C1-H6, N2-C3, N2-B5; formed O4-H6; ΔE 32.7 ± 0.6 kcal/mol

C=[N+:1]1[CH2:2]C(=O)C[BH-:3]1[CH3:4] → C=[N:1][BH:3]CC(=O)[CH2:2][CH3:4] (rearrangement): broken N1-C2, B3-C4; formed C2-C4; ΔE -5.4 ± 0.6 kcal/mol

C[C@:1]12CC(=O)C[C@H:2]1[S:3]2 → C[C:1]1=[C:2]([SH:3])CC(=O)C1 (rearrangement): broken C1-S3, C2-H4; formed S3-H4; ΔE 1.7 ± 0.6 kcal/mol

C[C@]12CC(=O)[CH2:1][C@H:2]1[S:3]2 → CC1([SH:3])CC(=O)[CH:1]=[CH:2]1 (rearrangement): broken C1-H4, C2-S3; formed S3-H4; ΔE 2.5 ± 0.6 kcal/mol

O=C1C[C@@H]2[C@:2]([CH3:1])(C1)[S:3]2 → O=C1CC([SH:3])[C:2](=[CH2:1])C1 (rearrangement): broken C1-H4, C2-S3; formed S3-H4; ΔE 7.9 ± 0.6 kcal/mol

C[C@@]12S[C@@H]1CC(=[O:2])[CH2:1]2 → C[C@@]12S[C@@H]1CC([OH:2])=[CH:1]2 ([1,3] hydrogen shift): broken C1-H3; formed O2-H3; ΔE 11.9 ± 0.6 kcal/mol

C[C@]12CC(=[O:1])[CH2:2][C@H]1S2 → C[C@]12CC([OH:1])=[CH:2][C@H]1S2 ([1,3] hydrogen shift): broken C2-H3; formed O1-H3; ΔE 12.0 ± 0.6 kcal/mol

C/C=C(\O)[C:1](F)([OH:2])[N:3]=O → C/C=C(\O)[C:1](F)=[O:2].O=[NH:3] (fragmentation): broken C1-N3, O2-H4; formed N3-H4; ΔE 5.4 ± 0.6 kcal/mol

C/C=C(\[OH:1])[C:2](O)(N=O)[F:3] → C/C=C(\[O-:1])[C:2](O)=[N+]=O.[FH:3] (loss of hydrogen fluoride): broken O1-H4, C2-F3; formed F3-H4; ΔE 37.0 ± 2.1 kcal/mol

C/C=C(\O)[C:1](N=O)([OH:2])[F:3] → C/C=C(\O)[C:1](N=O)=[O:2].[FH:3] (loss of hydrogen fluoride): broken C1-F3, O2-H4; formed F3-H4; ΔE 8.3 ± 2.1 kcal/mol

OC(F)(/[C:2](O)=C/[CH3:1])[N:3]=[O:4] → O[C@@]1(F)[C@@:2](O)(C=[CH2:1])[N:3]1[OH:4] (rearrangement): broken C1-H5; formed C2-N3, O4-H5; ΔE 16.1 ± 0.6 kcal/mol

C/C=[C:1](\O)[C:2](F)(N=O)[OH:3] → C/C=[CH:1]\O.O=N[C:2](F)=[O:3] (fragmentation): broken C1-C2, O3-H4; formed C1-H4; ΔE 21.2 ± 0.6 kcal/mol

O=[C:3]([S:2]C#[N:1])[CH2:4]O → C(=[NH:1])=[S:2].O=[C:3]=[CH:4]O (fragmentation): broken S2-C3, C4-H5; formed N1-H5; ΔE 34.5 ± 0.5 kcal/mol

N#[C:1][S:2]C(CO)=[O:3] → N#[C:1][O:3]C(CO)=[S:2] ([1,3] shift of a group): broken C1-S2; formed C1-O3; ΔE 21.6 ± 0.5 kcal/mol

O=C(C[OH:3])S[C:2]#[N:1] → O=C1C[O:3][C:2](=[NH:1])S1 (rearrangement): broken O3-H4; formed N1-H4, C2-O3; ΔE -11.5 ± 0.5 kcal/mol

CC1=[C:1]=C([NH2:2])OCCC1 → CC1=[CH:1]C(=[NH:2])OCCC1 ([1,3] hydrogen shift): broken N2-H3; formed C1-H3; ΔE -31.6 ± 0.6 kcal/mol

C[C:1]1=C=[C:2](N)[O:3][CH2:4]CC1 → C[CH:1](C#[C:2]N)CC[CH:4]=[O:3] (rearrangement): broken C2-O3, C4-H5; formed C1-H5; ΔE -1.9 ± 0.6 kcal/mol

CC1=C=[C:1]([NH2:2])[O:3]CCC1 → CC(=C=[C:1]=[NH:2])CCC[OH:3] (rearrangement): broken C1-O3, N2-H4; formed O3-H4; ΔE 7.9 ± 0.6 kcal/mol

C[C:1]1=C=C([NH2:2])OCC[CH2:3]1 → C[C:1]#CC(OCC[CH3:3])=[NH:2] (rearrangement): broken C1-C3, N2-H4; formed C3-H4; ΔE -4.7 ± 0.6 kcal/mol